Computed reactant, transition state and product (electronic energies, gas phase; from a machine-learned potential, ±0.8 kcal/mol)

N#COC1=C(SS)OCCO1 → N#COC1OCCOC12SS2

Start (Å)
N 0.9 2.0 3.4
C 1.1 1.6 2.3
O 1.3 1.3 1.1
C 0.4 0.4 0.5
C -0.2 0.7 -0.7
S 0.0 2.2 -1.5
S 1.3 1.7 -3.0
O -1.0 -0.3 -1.3
C -0.9 -1.6 -0.7
C -1.0 -1.4 0.8
O 0.1 -0.7 1.3
H 2.5 1.9 -2.4
H -1.7 -2.2 -1.1
H 0.1 -2.0 -1.0
H -1.9 -0.9 1.1
H -0.9 -2.4 1.3

Saddle point (Å), 54.5 kcal/mol above the start
N -0.2 1.7 3.0
C 0.5 1.6 2.0
O 1.2 1.6 1.0
C 0.8 0.5 0.1
C -0.3 0.8 -0.8
S -0.1 2.3 -1.7
S 1.6 1.5 -2.6
O -1.0 -0.1 -1.3
C -0.9 -1.5 -0.6
C -0.3 -1.3 0.7
O 0.9 -0.7 0.6
H 1.6 0.8 -1.0
H -1.9 -1.9 -0.6
H -0.3 -2.1 -1.3
H -1.0 -0.8 1.4
H -0.2 -2.3 1.2

Product (Å), -5.0 kcal/mol from the start
N -1.3 1.2 2.5
C -0.4 1.3 1.9
O 0.7 1.6 1.2
C 1.1 0.7 0.2
C 0.2 0.9 -1.0
S 0.2 2.4 -1.8
S 1.0 0.7 -2.6
O -1.0 0.2 -0.9
C -0.8 -1.2 -0.7
C -0.1 -1.4 0.6
O 1.2 -0.6 0.6
H 2.1 1.0 -0.1
H -1.8 -1.6 -0.6
H -0.3 -1.6 -1.5
H -0.6 -1.1 1.5
H 0.3 -2.4 0.7

Bond lengths, start to saddle to product (Å; atoms in order): S7–H12 1.34, 1.79, 2.80; C4–H12 3.86, 1.34, 1.08; C5–S7 2.96, 2.71, 1.82


C=CC(CC)O/C=C/S(C)=O → CC/C=C/CC(C=O)S(C)=O ([3,3] sigmatropic shift)

Start (Å)
C -0.5 -0.7 1.4
C 0.4 0.3 1.4
O 1.1 0.7 0.3
C 0.7 0.2 -1.0
C -0.6 0.8 -1.5
C -1.6 0.0 -2.0
S -1.1 -1.1 3.0
C -2.8 -0.6 2.8
O -0.4 -0.2 4.0
C 1.8 0.6 -2.0
C 3.2 -0.1 -1.5
H -1.0 -1.2 0.6
H 0.8 0.7 2.3
H 0.6 -0.9 -0.9
H -0.7 1.8 -1.4
H -2.5 0.5 -2.3
H -1.6 -1.0 -2.0
H -2.8 0.5 2.7
H -3.3 -0.8 3.8
H -3.2 -1.1 2.0
H 1.5 0.2 -3.0
H 1.9 1.6 -2.0
H 3.9 0.2 -2.3
H 3.4 0.3 -0.6
H 3.1 -1.1 -1.5

Saddle point (Å), 36.0 kcal/mol above the start
C -0.5 -0.9 1.4
C 0.6 -0.1 1.3
O 1.5 -0.3 0.4
C 0.7 0.1 -1.5
C -0.4 0.8 -1.1
C -1.5 0.1 -0.6
S -1.4 -0.7 3.0
C -3.1 -0.7 2.3
O -1.2 0.6 3.5
C 1.9 0.9 -2.1
C 3.2 0.1 -1.9
H -0.6 -1.8 1.0
H 0.7 0.7 2.0
H 0.7 -0.9 -1.7
H -0.4 1.9 -0.9
H -2.3 0.6 -0.2
H -1.6 -1.0 -0.8
H -3.3 0.2 1.8
H -3.8 -0.8 3.1
H -3.3 -1.6 1.6
H 1.7 1.0 -3.1
H 2.0 1.8 -1.6
H 4.0 0.6 -2.5
H 3.5 -0.0 -0.9
H 3.1 -0.9 -2.4

Product (Å), -12.8 kcal/mol from the start
C -0.2 -0.3 1.7
C 0.9 0.5 2.4
O 2.0 0.0 2.6
C 0.3 0.6 -1.7
C 0.3 1.0 -0.4
C -0.8 0.6 0.6
S -1.4 -0.7 3.0
C -2.4 -1.9 2.0
O -2.2 0.5 3.2
C 1.3 1.0 -2.7
C 2.0 -0.2 -3.2
H 0.3 -1.2 1.3
H 0.7 1.5 2.7
H -0.5 -0.0 -2.0
H 1.0 1.6 -0.1
H -1.3 1.4 1.1
H -1.6 0.0 0.1
H -2.8 -1.3 1.2
H -3.2 -2.2 2.7
H -1.7 -2.7 1.7
H 0.9 1.5 -3.5
H 2.0 1.7 -2.2
H 2.8 0.0 -4.0
H 2.5 -0.8 -2.4
H 1.3 -0.9 -3.7

Changing bonds at start, saddle and product (Å; atoms numbered as listed): O3–C4 1.43, 2.07, 4.71; C1–C6 3.61, 2.40, 1.53


C=C1NC[SiH2]CC1(O)Cl → C=C1NC[SiH2]CC1=O.Cl (loss of hydrogen chloride)

Start (Å)
C -0.7 1.7 1.7
C -0.5 0.8 0.7
N -1.5 0.2 -0.0
C -1.3 -0.3 -1.4
Si 0.0 -1.7 -1.3
C 1.1 -1.1 0.1
C 1.0 0.4 0.4
O 1.9 0.7 1.3
Cl 1.4 1.2 -1.2
H -1.7 2.0 1.9
H 0.0 2.0 2.3
H -2.4 0.6 0.1
H -2.2 -0.8 -1.7
H -1.1 0.4 -2.1
H 0.8 -1.7 -2.6
H -0.6 -3.0 -1.0
H 0.8 -1.6 1.0
H 2.2 -1.3 -0.0
H 1.8 1.7 1.5

Saddle point (Å), 18.9 kcal/mol above the start
C -0.6 1.8 1.7
C -0.4 0.8 0.8
N -1.5 0.1 0.1
C -1.3 -0.4 -1.2
Si 0.2 -1.5 -1.3
C 0.9 -1.3 0.4
C 0.9 0.1 0.7
O 2.0 0.7 1.0
Cl 1.1 1.6 -1.6
H -1.5 2.2 1.8
H 0.3 2.1 2.2
H -2.4 0.6 0.3
H -2.2 -1.0 -1.5
H -1.2 0.4 -2.0
H 1.1 -1.3 -2.4
H -0.3 -2.9 -1.3
H 0.2 -1.8 1.0
H 1.9 -1.7 0.5
H 1.9 1.6 0.5

Product (Å), -2.8 kcal/mol from the start
C -0.6 1.8 1.3
C -0.5 0.7 0.7
N -1.5 -0.2 0.2
C -1.4 -0.7 -1.1
Si 0.1 -2.0 -1.0
C 1.0 -1.4 0.5
C 0.9 0.1 0.6
O 1.9 0.8 0.5
Cl 2.0 3.7 -0.7
H -1.6 2.3 1.4
H 0.2 2.4 1.7
H -2.4 0.3 0.3
H -2.3 -1.3 -1.4
H -1.2 0.0 -1.9
H 0.9 -1.9 -2.2
H -0.4 -3.4 -0.9
H 0.4 -1.8 1.3
H 2.0 -1.8 0.6
H 1.9 2.5 -0.1

Bond lengths, start to saddle to product (Å; atoms in order): C7–Cl9 1.86, 2.69, 3.96; O8–H19 0.96, 0.99, 1.84; Cl9–H19 2.71, 2.20, 1.30